Calculated reactions, lowest barriers found (electronic energies, gas phase; reactants and products apart; closed-shell steps only; machine-learned potential, ±0.5 kcal/mol)

reaction, barrier, reaction energy (kcal/mol)
CCO.CP(C)CO>>C.CCOP(C)CO  68  -13
CCO.CP(C)CO>>CCOP(C)C.CO  69  -10
CCO.CP(C)CO>>CCOCP(C)C.O  75  -4
C=[O+][O-].CO>>COCOO  -4  -51
C=[O+][O-].CO>>OCCOO  24  -55
C=[O+][O-].Nc1ccc(CO)cc1>>Nc1ccc(COCOO)cc1  -1  -49
C=[O+][O-].Nc1ccc(CO)cc1>>N[C@]12C=CC(CO)=C[C@H]1COO2  5  -36
C=C(C)CO.O=CO>>CC(C)(CO)OC=O  31  -18
C=C(C)CO.O=CO>>C=C(C)COC(O)O  37  -2
C=C(C)CO.O=CO>>C=C(CO)CC(O)O  39  -4
C=C(C)CO.O=CO>>CC(CO)COC=O  41  -14
C=C(C)CO.O=CO>>C/C(=C/O)CC(O)O  42  -10
C=C(C)CO.O=CO>>C=C(CO)COCO  58  13
C=C(C)CO.O=CO>>CC(CO)CC(=O)O  70  -30
CC#CCO.O=CO>>C/C=C(\CO)OC=O  31  -27
CC#CCO.O=CO>>C/C(=C\CO)OC=O  33  -25
CC#CCO.O=CO>>C=C=C(CO)C(O)O  37  -2
CC#CCO.O=CO>>CC#CCOC(O)O  38  -2
CC#CCO.O=CO>>CC(=C=CO)C(O)O  38  -3
CC#CCO.O=CO>>CC(=C=CO)OCO  51  5
CC#CCO.O=CO>>C/C(=C/CO)OC=O  57  -28
COCO.O=CO>>COCOC(O)O  37  1
COCO.O=CO>>COCOC=O.O  44  0
COCO.O=CO>>COC(O)OCO  69  -1
COCO.O=CO>>COC(O)C(O)O  85  -6
CS(=O)(=O)CO.O=CO>>CS(=O)(=O)COC(O)O  35  2
CS(=O)(=O)CO.O=CO>>C=S(=O)(CO)OC(O)O  54  47
CS(=O)(=O)CO.O=CO>>CS(=O)(=CO)OC(O)O  60  52
C[Si](C)(C)CO.O=CO>>C[Si](C)(C)COC(O)O  36  -4
C[Si](C)(C)CO.O=CO>>C[Si](C)(C)C=O.OCO  40  19
C[Si](C)(C)CO.O=CO>>C[Si](C)(C)COC=O.O  40  -5
C[Si](C)(C)CO.O=CO>>CC(O)O[Si](C)(C)CO  60  -24
C[Si](C)(C)CO.O=CO>>C[Si](C)(C)C(O)C=O.O  68  2
C[Si](C)(C)CO.O=CO>>C[Si](C)(CO)CC=O.O  77  6